Calculated relative energies of isomers, kcal/mol (electronic energies, gas phase; best shapes found; from a machine-learned potential, ±0.6 kcal/mol)

isomer,energy
O=C1CCO/C1=C/S,0
OC1=C(C=S)OCC1,4
CCOC1=CSC1=O,17
O=C=C1OCCC1S,23
CCOC(=C=O)C=S,27
C/C=[O+]/C(C=O)=C/[S-],58

isomer,energy
C=C(F)C(C)=O,0
O=C1CCC1F,8
O=CC1(F)CC1,13
OC1=CCC1F,19
OC1=C(F)CC1,20
O=C1CC1CF,27

isomer,energy
CC[C@]1(F)CC[C@H](F)O1,0
CCC(=O)CCC(F)F,7
CCC(F)(F)CCC=O,8
CC/C(F)=C/CC(O)F,18
CCC(O)(F)C/C=C\F,18
C/C=C(/F)CCC(O)F,20

isomer,energy
N=C=NCC(F)COB(F)F,0
N#CNCC1C[O+]1[B-](F)(F)F,6
N=C=NCC1C[O+]1[B-](F)(F)F,8

isomer,energy
CC(C)NC(O)(F)N(C)CF,0
CC(C)C(F)(NO)N(C)CF,39
CC(C)C(F)([N-]O)[NH+](C)CF,87

isomer,energy
CC(C)N(C=O)C(N)C#N,0
CC(C)NC(N)(C#N)C=O,13
CC(C)N(C=O)C(N)=C=N,25
CC(C)N1[C@H](O)[C@]1(N)C#N,25